Dissociation, calculated barrier and reaction energy (gas phase, no zero-point energy; products in contact; closed-shell steps only)

barrier, reaction energy in kcal/mol
CC(=C(N)N)C(C)Cl → C/C=C(/C)C(N)=[NH2+].[Cl-]: 11.0 ± 0.6, +0.9 ± 0.6
C/C(=C/N)C(C)(Cl)CN → C/C(C=[NH2+])=C(/C)CN.[Cl-]: 15.2 ± 0.6, +11.5 ± 0.6
CNC(C)(Cl)CCl → C/[NH+]=C(\C)CCl.[Cl-]: 18.9 ± 0.5, +8.1 ± 0.5
CCC(=S)CC(C)(C)NCBr → C=[NH+]C(C)(C)CC(=S)CC.[Br-]: 21.7 ± 0.8, +7.9 ± 0.8
CC(N=S)ON(C)C → C/C=N\[S-].C[N+](C)=O: 23.8 ± 2.1, +11.7 ± 2.1
C=CC1CN(SC=S)/C1=N\N → C=CC1CN=C1N=[NH2+].S=C[S-]: 38.3 ± 2.2, +30.0 ± 0.8
CCCN(S)OC(C)(C)N → CC(C)(N)[O-].CCCN=[SH+]: 46.1 ± 2.1, +44.3 ± 2.1
C=C1CCOC(N)(ONC)O1 → C=C1CCOC(=[NH2+])O1.CN[O-]: 67.8 ± 2.1, +63.1 ± 2.1